Loss of methane, calculated (electronic energies, gas phase; products apart; closed-shell steps only; machine-learned potential)

barrier, reaction energy in kcal/mol
COC1=C(C)C(C)N(C)C1 | C.COc1cn(C)cc1C | 65.6 ± 0.7 | -3.1 ± 0.7
CC/C(=C\O)C(C)(C)SC | C.C=C(C=O)C(C)(C)SC | 66.2 ± 0.8 | 11.9 ± 0.7
CC/C(=C\SC)C(=O)NC | C.C/C=C(\C=S)C(=O)NC | 71.3 ± 0.7 | 16.5 ± 0.7
CC(C)=NC(C)(N)F | C.C=C(C)/N=C(/N)F | 77.3 ± 0.6 | 15.9 ± 0.6
CC/N=C(/POC)C(C)N | C.C=N/C(POC)=C(/C)N | 79.7 ± 0.7 | 7.0 ± 0.7
CC(O)(O)[C@H](N)CO[C@H](N)F | C.N[C@H](F)OC[C@@H](N)C(=O)O | 83.0 ± 0.8 | 1.1 ± 0.8
CB/C=C1/CN=C[SiH]1C | C.CB/C=C1/C=NC=[SiH]1 | 83.3 ± 0.6 | 47.4 ± 0.6
CC(C)C(C)C=O | C.CC(C)C=C=O | 87.4 ± 0.3 | 19.7 ± 0.3
CCNNCCC(F)F | C.C=NNCCC(F)F | 88.5 ± 2.1 | 9.8 ± 0.6
CC(=O)NCC(C=O)C(C)=O | C.CC(=O)C(C=O)CN=C=O | 89.2 ± 0.8 | 19.7 ± 0.8
C[C@@H](S)[C@@H](C)N(C)CO | C.CC(C=S)N(C)CO | 89.3 ± 2.1 | 19.4 ± 0.6
COCC(C=O)CC(=O)O | C.O=CC(C=O)CC(=O)O | 90.0 ± 2.0 | 2.0 ± 0.4
CC(=O)CC(C=O)CNC(C)=O | C.CC(=O)CC(C=O)CN=C=O | 90.7 ± 0.8 | 21.3 ± 0.8
CC1=CCBC(=N)C(C)(O)C1 | C.CC1=CCBC(=N)C(=O)C1 | 97.2 ± 0.8 | 13.5 ± 0.8
CC(C=O)C(C)(C)C | C.CC(C)=C(C)C=O | 98.6 ± 0.3 | 14.7 ± 0.3